[1,5] hydrogen shift, calculated barrier and reaction energy (electronic energies, gas phase; from a machine-learned potential, ±3 kJ/mol)

(barrier, reaction energy; kJ/mol)
COC/C(F)=C(/C)C=N>>CO/C=C(F)/C(C)=C\N  133  4
CN(/C=C/F)C(C)(S)C=N>>C/[N+](=C\CF)C(C)([S-])C=N  159  46
C/C(=N\C=O)C(Cl)C#N>>C=C(/N=C\O)C(Cl)C#N  136  19
C/C(CO)=N\N=O>>C=C(CO)/N=N\O  146  3
CCC(C)(S)C/N=N\S>>CCC(C)([S-])C/N=[NH+]\S  200  140
CN/C(C)=C(/C=O)C(C)O>>C=C(NC)/C(=C\O)C(C)O  126  52